Ring closure (ring of 5), calculated (electronic energies, gas phase; ±0.7 kcal/mol)

(reaction energy; kcal/mol)
N/C([O-])=N\Cc1ccccc1 | [O-]C1=NCC2(C=C[CH-]C=C2)[NH2+]1 | 34.4
C[C@@H](Cl)[C@](Cl)(CN)[C@@H]1OC1=S | C[C@@H](Cl)[C@]1(Cl)C[NH2+][C@@]2([S-])O[C@@H]12 | 6.2
C=NC1=NC/C1=N\C | C[N+]1=C2C[N-]C2=NC1 | 32.7
C#CS/C(=C/C)CCP | CC1C=[C-][S+]=C1CCP | 21.0